Easiest reactions found, calculated (electronic energies, gas phase; reactants and products apart; closed-shell steps only; machine-learned potential)

Start: Cl.OCB(O)O
→ OC[B-](O)([OH2+])Cl: Ea = 27.8 ± 0.4 kcal/mol, reaction energy +5.1 ± 0.4 kcal/mol  (addition)
→ OB(O)C(O)Cl.[H][H]: Ea = 77.7 ± 0.5 kcal/mol, reaction energy +16.6 ± 0.4 kcal/mol

Start: C=CCCOC(=S)CCCO
→ C=CCC=O.OCCCC=S: Ea = 77.8 ± 0.8 kcal/mol, reaction energy +24.2 ± 0.8 kcal/mol
→ C=CCCOC(S)C/C=C\O: Ea = 84.0 ± 0.9 kcal/mol, reaction energy +9.1 ± 0.8 kcal/mol
→ C=CCCOC(=S)CC.C=O: Ea = 93.7 ± 0.8 kcal/mol, reaction energy +18.2 ± 0.8 kcal/mol  (loss of formaldehyde)
→ C=CCCOC(=S)OCCC: Ea = 99.3 ± 0.8 kcal/mol, reaction energy -4.4 ± 0.8 kcal/mol

Start: COC(=S)CS
→ COC1(S)CS1: Ea = 36.6 ± 0.4 kcal/mol, reaction energy +14.1 ± 0.4 kcal/mol
→ CO.S=C1CS1: Ea = 53.3 ± 0.4 kcal/mol, reaction energy +31.4 ± 0.4 kcal/mol  (loss of methanol)
→ CO/C(S)=C\S: Ea = 59.3 ± 0.4 kcal/mol, reaction energy +15.1 ± 0.4 kcal/mol  ([1,3] hydrogen shift)

Start: CP1OC[C@@](C)(O)[C@H]1N
→ C=P[C@H](N)[C@](C)(O)CO: Ea = 59.8 ± 0.6 kcal/mol, reaction energy +33.2 ± 0.6 kcal/mol
→ CC1=COP(C)C1N.O: Ea = 74.6 ± 0.6 kcal/mol, reaction energy +11.1 ± 0.6 kcal/mol  (loss of water)
→ CP1OCC(C)([CH-][NH3+])O1: Ea = 78.4 ± 0.7 kcal/mol, reaction energy +46.4 ± 0.6 kcal/mol
→ CP[C@H](N)[C@](C)(O)C=O: Ea = 90.7 ± 0.6 kcal/mol, reaction energy +21.0 ± 0.6 kcal/mol

Start: O=C(O)C1C[OH+]1
→ OC(=[OH+])C1CO1: Ea = 2.7 ± 0.2 kcal/mol, reaction energy -5.1 ± 0.2 kcal/mol  ([1,4] hydrogen shift)
→ O=C([OH2+])C1CO1: Ea = 18.6 ± 0.2 kcal/mol, reaction energy +16.2 ± 0.2 kcal/mol  ([1,4] hydrogen shift)
→ OCC1OC1=[OH+]: Ea = 28.6 ± 0.3 kcal/mol, reaction energy +16.1 ± 0.3 kcal/mol
→ OC1COC1=[OH+]: Ea = 29.8 ± 0.3 kcal/mol, reaction energy -4.2 ± 0.2 kcal/mol  ([1,4] shift of a group)
→ O=C(O)CC=[OH+]: Ea = 34.2 ± 0.4 kcal/mol, reaction energy -22.8 ± 0.2 kcal/mol

Start: C[C@@H]1CC(=N)[C@H](F)O1
→ C/C=C/C(=N)C(O)F: Ea = 79.3 ± 0.6 kcal/mol, reaction energy +4.0 ± 0.6 kcal/mol
→ CC1CC(N)=C(F)O1: Ea = 82.1 ± 0.6 kcal/mol, reaction energy +9.5 ± 0.6 kcal/mol  ([1,3] hydrogen shift)
→ CCCC(=N)C(=O)F: Ea = 83.5 ± 2.1 kcal/mol, reaction energy -9.7 ± 0.6 kcal/mol
→ CC(C)OC(F)C#N: Ea = 96.7 ± 0.6 kcal/mol, reaction energy +5.8 ± 0.6 kcal/mol